Easiest reactions found, calculated (gas phase, no zero-point energy; reactants and products apart; closed-shell steps only; from a machine-learned potential)

From NCN1CC1Cl.O=C1C/C1=C\O

| product | barrier (kJ/mol) | reaction energy (kJ/mol) |
|---|---|---|
| N[C@@H]([C@@H](O)C1=C(O)C1)N1C[C@@H]1Cl | 244 ± 4 | -50 ± 4 |

From FC(=S)[C@@]12CC[C@@H]1N2

| product | barrier (kJ/mol) | reaction energy (kJ/mol) |
|---|---|---|
| F/C([S-])=C1\CCC=[NH+]1 | 94 ± 9 | -87 ± 2 |
| F/C([S-])=C1/CCC=[NH+]1 | 102 ± 9 | -80 ± 2 |
| N=C1CC/C1=C(\F)S | 262 ± 9 | -57 ± 2 |

From N[C@@H]1C[C@]1(Cl)C(=O)N=S

| product | barrier (kJ/mol) | reaction energy (kJ/mol) |
|---|---|---|
| N=CC1(Cl)CSN=C1O | 114 ± 9 | -173 ± 9 |
| N=CC/C(Cl)=C(\O)N=S | 122 ± 9 | -32 ± 9 |
| N[C@@H]1C[C@]1(Cl)C12N=S1O2 | 125 ± 9 | 18 ± 9 |
| OC1=NSN[C@@H]2C[C@]12Cl | 231 ± 9 | -96 ± 9 |
| O[C@@]1(N=S)N[C@@H]2C[C@@]21Cl | 234 ± 9 | 90 ± 9 |
| CC(Cl)(C=N)C(=O)N=S | 387 ± 9 | -33 ± 9 |

From C[C@@H]1C[C@H]1OC(=O)Cl

| product | barrier (kJ/mol) | reaction energy (kJ/mol) |
|---|---|---|
| C=CC(C)OC(=O)Cl | 197 ± 2 | -36 ± 2 |
| C/C=C/COC(=O)Cl | 207 ± 9 | -34 ± 2 |
| CC1C=C1.O=C(O)Cl | 257 ± 3 | 174 ± 2 |
| CC1=CC1.O=C(O)Cl | 259 ± 3 | 159 ± 2 |
| C=CCCOC(=O)Cl | 291 ± 2 | -25 ± 2 |
| C/C=C(\C)OC(=O)Cl | 293 ± 2 | -39 ± 2 |

From CC/C=C/CF.O=C1PC1F

| product | barrier (kJ/mol) | reaction energy (kJ/mol) |
|---|---|---|
| CCC[C@@H](CF)OC1=P[C@H]1F | 100 ± 3 | -86 ± 3 |
| CCCC(CF)OC1=[PH]=C1F | 176 ± 3 | -7 ± 3 |

From O=C1CC=C2C(=O)N2C1

| product | barrier (kJ/mol) | reaction energy (kJ/mol) |
|---|---|---|
| C=C=O.C=CC1=NC1=O | 262 ± 3 | 105 ± 3 |

From C=C(C=O)C(C)CN

| product | barrier (kJ/mol) | reaction energy (kJ/mol) |
|---|---|---|
| CC1C[NH2+]C/C1=C\[O-] | 142 ± 2 | 139 ± 2 |
| CC1CNC/C1=C/O | 252 ± 2 | 4 ± 2 |
| C=C(C)C(=C)C=O.N | 283 ± 2 | 51 ± 2 |
| C=C(C=O)CC.C=N | 446 ± 2 | 91 ± 2 |

From C[Si@@H]1O[C@@H]1F.Fc1[nH]c[c-][nH+]1

| product | barrier (kJ/mol) | reaction energy (kJ/mol) |
|---|---|---|
| C[Si@@H]1O[C@@H]1F.FC1=NC[C]N1 | 145 ± 3 | -22 ± 3 |

From C=C1C2=C(C)SN12.OCC#CCl

| product | barrier (kJ/mol) | reaction energy (kJ/mol) |
|---|---|---|
| C=C1N=S=C(C)C12C(Cl)=C2CO | 10 ± 9 | -326 ± 4 |

From C=CC(O)(CC)CO

| product | barrier (kJ/mol) | reaction energy (kJ/mol) |
|---|---|---|
| C/C=C(\O)CC.C=O | 189 ± 1 | 73 ± 1 |
| C/C=C(\O)CO.C=C | 264 ± 1 | 100 ± 1 |
| C[C@@H]1CC[C@]1(O)CO | 312 ± 8 | 12 ± 1 |
| C=C/C(=C/O)CC.O | 316 ± 1 | 38 ± 1 |
| C=C/C(=C\C)CO.O | 318 ± 1 | 58 ± 1 |
| C=C=C(CC)CO.O | 344 ± 1 | 112 ± 1 |
| C=CC(=O)CO.CC | 371 ± 1 | 43 ± 1 |
| C=CC(O)CC.C=O | 398 ± 1 | 99 ± 1 |

From C=CN1C=NOC(CC)=C1C

| product | barrier (kJ/mol) | reaction energy (kJ/mol) |
|---|---|---|
| C#N.C=C/N=C(\C)C(=O)CC | 109 ± 3 | -101 ± 3 |
| C=CN(C#[NH+])/C(C)=C(\[O-])CC | 240 ± 3 | 54 ± 3 |
| C=CN1[C]NOC(CC)=C1C | 282 ± 3 | 114 ± 3 |
| C=C/N=C/N=O.CC#CCC | 358 ± 3 | 248 ± 9 |

From CC(C)(N)C(C=O)C(C)(C)F

| product | barrier (kJ/mol) | reaction energy (kJ/mol) |
|---|---|---|
| CC(C)(F)/C=C/O.CC(C)=N | 143 ± 3 | 82 ± 3 |
| CC(C)(F)[C@@H]1[C@@H](O)NC1(C)C | 184 ± 3 | 14 ± 3 |
| CC(C)(N)/C(=C/O)C(C)(C)F | 291 ± 3 | 31 ± 3 |